Calculated reaction path (gas phase, no zero-point energy; ±0.6 kcal/mol)

OC1=C2CSC(C2)O1 → C=C(CC=S)C(=O)O

Start (Å)
O 1.12 -1.02 -1.94
C 0.45 -0.82 -0.83
C 0.85 -0.13 0.33
C 0.67 1.33 0.02
S -1.23 1.44 -0.32
C -1.39 -0.28 0.20
C -0.33 -0.48 1.25
O -0.81 -1.18 -0.87
H 2.04 -0.83 -1.74
H 0.89 1.99 0.86
H 1.17 1.69 -0.88
H -2.42 -0.59 0.35
H -0.43 0.21 2.09
H -0.30 -1.50 1.61

Saddle point (Å), 4.9 kcal/mol above the start
O 0.27 0.06 -2.49
C 0.29 -0.31 -1.23
C 0.66 0.53 -0.12
C -0.41 1.41 0.17
S -1.91 -0.23 0.85
C -0.53 -1.23 0.72
C 0.78 -0.49 1.00
O -0.16 -1.46 -0.95
H 0.72 0.92 -2.54
H -0.39 1.96 1.10
H -0.95 1.89 -0.63
H -0.64 -2.26 1.04
H 0.77 -0.03 1.98
H 1.64 -1.15 0.89

Product (Å), -35.5 kcal/mol from the start
O 0.32 0.26 -2.61
C 0.23 -0.43 -1.47
C 0.28 0.33 -0.18
C 0.08 1.64 -0.09
S -2.29 -0.71 1.42
C -0.81 -1.33 1.36
C 0.45 -0.55 1.03
O 0.12 -1.63 -1.49
H 0.49 1.19 -2.42
H 0.08 2.14 0.87
H -0.12 2.27 -0.95
H -0.65 -2.38 1.60
H 0.70 0.06 1.89
H 1.26 -1.25 0.86

Changing bonds at start, saddle and product (Å; atoms numbered as listed): C4–S5 1.93, 2.33, 3.67; C6–O8 1.51, 1.73, 3.01


CNC(S)N(C)C(C)C → CNC(C)C.CNC=S

Start (Å)
C -2.48 0.48 -0.64
N -1.61 -0.40 -1.41
C -0.63 -1.19 -0.68
S -1.60 -2.58 0.02
N 0.25 -0.62 0.31
C -0.30 -0.10 1.55
C 1.38 0.14 -0.24
C 1.05 1.58 -0.64
C 2.55 0.13 0.73
H -3.26 0.86 -1.30
H -1.97 1.33 -0.18
H -2.96 -0.10 0.15
H -1.15 0.10 -2.16
H 0.02 -1.61 -1.44
H -0.64 -3.01 0.85
H -1.19 -0.67 1.81
H 0.42 -0.22 2.36
H -0.59 0.96 1.50
H 1.68 -0.40 -1.14
H 1.93 2.04 -1.10
H 0.79 2.18 0.23
H 0.23 1.64 -1.35
H 2.34 0.73 1.61
H 3.44 0.54 0.25
H 2.77 -0.89 1.06

Saddle point (Å), 23.5 kcal/mol above the start
C -3.07 0.23 -0.38
N -1.87 0.02 -1.17
C -0.83 -0.87 -0.83
S -1.31 -2.46 -0.09
N 0.19 -0.46 0.29
C -0.36 0.49 1.24
C 1.55 -0.14 -0.21
C 1.70 1.31 -0.63
C 2.59 -0.55 0.83
H -3.89 0.48 -1.04
H -2.97 1.01 0.37
H -3.30 -0.71 0.12
H -1.58 0.80 -1.74
H -0.21 -1.01 -1.71
H -0.12 -1.72 0.67
H -1.24 0.04 1.70
H 0.37 0.71 2.02
H -0.66 1.42 0.75
H 1.68 -0.78 -1.08
H 2.66 1.45 -1.12
H 1.67 1.98 0.24
H 0.92 1.62 -1.32
H 2.48 0.02 1.75
H 3.59 -0.36 0.44
H 2.50 -1.61 1.06

Product (Å), -7.2 kcal/mol from the start
C -3.65 -0.13 -0.41
N -2.46 -0.43 -1.17
C -1.87 -1.63 -1.22
S -2.37 -3.02 -0.49
N 0.61 -0.19 0.05
C -0.08 0.47 1.15
C 2.02 0.17 -0.12
C 2.14 1.62 -0.54
C 2.90 -0.12 1.09
H -4.40 0.32 -1.05
H -3.42 0.57 0.40
H -4.03 -1.05 0.01
H -1.94 0.33 -1.57
H -0.97 -1.61 -1.81
H 0.55 -1.19 0.20
H -1.07 0.03 1.25
H 0.42 0.38 2.12
H -0.20 1.53 0.93
H 2.37 -0.45 -0.95
H 3.18 1.85 -0.79
H 1.84 2.29 0.26
H 1.52 1.82 -1.41
H 2.65 0.53 1.93
H 3.95 0.03 0.85
H 2.78 -1.16 1.42

Changing bonds at start, saddle and product (Å; atoms numbered as listed): C3–N5 1.45, 1.57, 3.13; S4–H15 1.34, 1.60, 3.51; N5–H15 2.61, 1.35, 1.01